Lowest calculated barriers found (gas phase, electronic energies; relative to separate molecules; from a machine-learned potential, ±0.9 kcal/mol)

CC1N=CC1=O.O=C1NSSN1
1. C=NC(C)C(=O)N1SSNC1=O; reaction energy -32.9 kcal/mol; barrier 50.6 kcal/mol